Calculated relative energies of isomers, kcal/mol (gas phase, electronic energies; best shapes found; machine-learned potential)

| isomer | energy |
|---|---|
| CCC[C@H]1BCO[C@@H]1C=O | 0.0 |
| BCOC(C=O)/C=C/CC | 27.1 ± 0.7 |
| BCO[C@H]1[C@@H](O)[C@H]1/C=C\C | 44.4 ± 0.7 |

| isomer | energy |
|---|---|
| O=C(O)[C@H]1[C@H]2[C@H](C3CC3)[C@@H]12 | 0.0 |
| CC/C=C1/[C@H]2[C@@H](C(=O)O)[C@@H]12 | 0.3 ± 0.4 |
| OC(O)=CC1C=C1C1CC1 | 26.7 ± 0.4 |

| isomer | energy |
|---|---|
| F[C@@H]1C=C[C@H]1Cl | 0.0 |
| F[C@@H]1[C@H]2[C@@H](Cl)[C@H]12 | 17.6 ± 0.4 |
| FC(Cl)C1C=C1 | 24.0 ± 0.4 |

| isomer | energy |
|---|---|
| C[C@H]1C[C@H](C=N)N(C)C1 | 0.0 |
| C=NCC(C)C/C=C/N | 12.0 ± 0.6 |
| CC1[CH-]C(C=N)[NH+](C)C1 | 61.8 ± 0.6 |

| isomer | energy |
|---|---|
| CCC1=C(CO)CC(=S)O1 | 0.0 |
| CCC(=O)/C(=C\C=S)CO | 11.3 ± 0.7 |
| C/C=C(O)/C(=C\C=S)CO | 19.6 ± 0.7 |
| CC/C(O)=C(/C=C=S)CO | 22.9 ± 0.7 |

| isomer | energy |
|---|---|
| CO[C@@H]1C[C@H](O)C[C@@H](C)[C@H]1Br | 0.0 |
| CO[C@H](CC=O)[C@H](Br)C(C)C | 13.1 ± 0.8 |
| CO[C@H]1[C@H](Br)C(C)(C)[C@H]1CO | 18.8 ± 0.8 |
| CO[C@H](/C=C/O)[C@H](Br)C(C)C | 20.5 ± 0.8 |

| isomer | energy |
|---|---|
| N=CC1CC1 | 0.0 |
| NC1[C@H]2C[C@H]12 | 24.3 ± 0.4 |
| [NH3+][C@@H]1[C-]2C[C@@H]21 | 89.8 ± 0.4 |

| isomer | energy |
|---|---|
| C=C(C)/C=C\C=C\Br | 0.0 |
| C=C(C)[C@H]1C=C[C@H]1Br | 10.2 ± 0.6 |
| C=C(C)[C@@H]1[C@@H]2[C@H](Br)[C@H]12 | 28.9 ± 0.6 |
| C/C(=C/C1C=C1)CBr | 33.9 ± 0.6 |

| isomer | energy |
|---|---|
| CC(=O)/C(Cl)=C(\O)C(C)(C)Cl | 0.0 |
| CC(=O)C(=O)C(Cl)C(C)(C)Cl | 0.3 ± 0.8 |
| CC(=O)/C(O)=C(\Cl)C(C)(C)Cl | 8.3 ± 0.8 |
| C/C(O)=C(/O)[C@]1(Cl)C[C@]1(C)Cl | 26.7 ± 0.8 |
| CC1=C(O)C(Cl)(C(C)(C)Cl)O1 | 31.1 ± 0.8 |

| isomer | energy |
|---|---|
| Cc1csccc1=S | 0.0 |
| C#C/C(S)=C(/C)C=S | 47.7 ± 0.6 |
| CC1=CSC=C=C1S | 51.0 ± 0.6 |
| CC1=C(S)C#CSC1 | 74.6 ± 0.6 |
| CC1C=[S+]C=C=C1[S-] | 81.6 ± 2.1 |